Loss of carbon monoxide, calculated (gas phase, electronic energies; products apart; closed-shell steps only; ±0.6 kcal/mol)

reaction energy in kcal/mol
CCCCCSC#COC=O | CCCCCSC=C=O.[C-]#[O+] | -26.2
O=C1C(=O)N2CC12 | C=CN=C=O.[C-]#[O+] | -33.0
C=C(C(=O)F)C(O)C=O | C/C(=C/O)C(=O)F.[C-]#[O+] | -10.9
CSC1(O)SC1=O | CSC(=O)S.[C-]#[O+] | -22.4
O=C1S[C@]2(Cl)C[C@H]12 | C=CC(=S)Cl.[C-]#[O+] | -3.2
COC(=O)SC(=O)Cl | COC(=O)SCl.[C-]#[O+] | 11.6
CC1=NN[SiH](Cl)C1=O | C/C=N/N=[SiH]/Cl.[C-]#[O+] | 46.7